Computed activation energies (electronic energies, gas phase; relative to separate molecules; ±2 kJ/mol)

reaction, barrier (kJ/mol)
C#N.C=CS(C)=O>>C[S+](O)[CH-]CC#N  155
C#N.C=CS(C)=O>>CSC1CN1C=O  168
C#N.C=CS(C)=O>>C=C[S+]([CH2-])OC=N  221
C#N.C=CS(C)=O>>C=[C-][S+](C)OC=N  238
C#N.C=CS(C)=O>>CSC(C)N=C=O  338
S/C=C\C1CO1>>OC/C=C\C=S  87
S/C=C\C1CO1>>CO/C=C/C=S  194
C=C=CC(=S)Br.NCOC=O>>C=C1C=C(Br)SC(OCN)O1  77
C=C=CC(=S)Br.NCOC=O>>C=C1C=C(Br)SOC1OCN  155